Calculated reactions (gas phase, no zero-point energy; ±0.4 kcal/mol)

# N#CC(O)N=O

| product | barrier (kcal/mol) | kind |
|---|---|---|
| N#CC=O.N=O | 41.8 |  |
| N#C/C(O)=[NH+]/[O-] | 48.4 | [1,2] hydrogen shift |
| N#C/C(O)=[NH+]\[O-] | 52.4 | [1,2] hydrogen shift |
| N#C/[N+]([O-])=C\O | 58.9 | [1,2] shift of a group |
| N#C/C(O)=N\O | 63.5 | [1,3] hydrogen shift |